Calculated relative energies of isomers, kJ/mol (gas phase, electronic energies; best shapes found; machine-learned potential, ±3 kJ/mol)

C=CC1=C(F)C(C)(N)C1=S < C=CC(=C=S)/C(F)=C(\C)N < C=C/C(C=S)=C(\F)C(=C)N < C/C=C1/C(=S)C1(F)C(C)=N
0, 6, 11, 99

[C-]#[N+]C(=C)C#CC(=O)F < C=C=[N+]=C=C=C=C([O-])F < O=C(F)C#CC12CC1=N2
0, 157, 205